Loss of water, calculated (gas phase, electronic energies; closed-shell steps only; ±0.03 eV)

barrier in eV
NC1=C(CO)SC=N[SiH2]1 | C=C1SC=N[SiH2]C1=N.O | 1.84
CC[C@@H]1N[C@](C)(O)C1=O | CCC1N=C(C)C1=O.O | 2.50
ON1CNSC1 | C1=NCSN1.O | 2.77
C/C(C#N)=C(/Cl)C(C)O | C=C/C(Cl)=C(\C)C#N.O | 3.17
C[C@@]1(S)[C@H](C#N)[C@@H]1CO | C=C1[C@@H](C#N)[C@@]1(C)S.O | 3.23
OC1CC/C1=N/Cl | Cl/N=C1\C=CC1.O | 3.29
C=C(O)C1(O)[SiH2]CC=C1F | C#CC1(O)[SiH2]CC=C1F.O | 3.64
C/C(O)=C(/P)Br | C=C=C(P)Br.O | 3.69